Computed reactions, easiest found (gas phase, electronic energies; products apart)

C=C/C(C)=C/N(N)CO
- C=CC(=C)/C=N/CO.N: Ea = 49.0 ± 2.1 kcal/mol; ΔE -6.5 ± 0.6 kcal/mol  (loss of ammonia)
- C=C/C(C)=C/NN.C=O: Ea = 81.9 ± 0.6 kcal/mol; ΔE 19.1 ± 0.6 kcal/mol  (loss of formaldehyde)

* * *

CPC1=CC(=S)OC1(F)Cl
- CPC(Cl)(C=C=S)C(=O)F: Ea = 38.5 ± 0.7 kcal/mol; ΔE 11.4 ± 0.7 kcal/mol
- CPc1cc(SCl)oc1F: Ea = 50.5 ± 0.7 kcal/mol; ΔE 8.4 ± 0.7 kcal/mol  ([1,5] shift of a group)
- C/P=C1/CC(=S)OC1(F)Cl: Ea = 65.9 ± 0.7 kcal/mol; ΔE 5.2 ± 0.7 kcal/mol  ([1,3] hydrogen shift)
- C/P=C1\C=C(S)OC1(F)Cl: Ea = 67.1 ± 0.7 kcal/mol; ΔE 9.7 ± 0.7 kcal/mol  ([1,5] hydrogen shift)
- CPC1=C=C(S)OC1(F)Cl: Ea = 73.7 ± 0.7 kcal/mol; ΔE 61.3 ± 0.7 kcal/mol  ([1,3] hydrogen shift)
- F[C@@]1(Cl)OC(S)=C[C@@]12CP2: Ea = 88.7 ± 0.7 kcal/mol; ΔE 15.6 ± 0.7 kcal/mol
- F[C@@]1(Cl)OC(S)=C[C@]12CP2: Ea = 90.3 ± 2.1 kcal/mol; ΔE 15.3 ± 0.7 kcal/mol